Isomers, calculated energies in kcal/mol (gas phase, electronic energies; best shapes found; from a machine-learned potential)

COc1ccc(C)o1 < CC#CCC(=O)OC < CC#C/C=C(/O)OC < COC1C=C=C(C)O1
0.0, 11.1 ± 0.3, 32.7 ± 0.3, 67.6 ± 0.3

---

Cc1cc(C)c(C)o1 < Cc1coc(C)c1C < C=C1CC(C)=C(C)O1 < C=C/C=C(/C)C(C)=O < CC1=C(C)[C@H]2C[C@H]2O1 < C=C=C(C)[C@H]1C[C@H]1O < C/C(O)=C(\C)C1C=C1
0.0, 2.0 ± 0.3, 16.1 ± 0.3, 18.7 ± 0.3, 28.6 ± 0.3, 56.6 ± 0.3, 65.1 ± 0.3

---

CC(=O)OCOC(=O)CP(=O)(O)O < CC(=O)OCO/C(O)=C/P(=O)(O)O < CC(=O)OCOC(=O)C=P(O)(O)O < CC(=O)OCO/C([O-])=C\P(=O)(O)[OH2+]
0.0, 13.4 ± 0.9, 29.0 ± 0.9, 48.8 ± 0.9

---

CC(=O)COC(=O)Cc1ccncc1 < C=C(O)COC(=O)Cc1ccncc1 < CC1=COC(O)(Cc2ccncc2)O1
0.0, 9.8 ± 1.0, 14.1 ± 1.0

---

CN1CCNC1(F)Cl < CN(CCCl)C(=N)F < C/N=C(\F)NCCCl < CNCC/N=C(\F)Cl
0.0, 0.2 ± 0.6, 0.3 ± 0.6, 18.0 ± 0.6

---

CC1(Cl)C=CCC(=O)CO1 < C=C[C@@H](Cl)[C@]1(C)OCC1=O < CC1=CC=CC1(CO)OCl < C[C@]12C=CC[C@@]1(OCl)CO2
0.0, 23.1 ± 0.7, 49.9 ± 0.7, 56.5 ± 0.7

---

CC(C)(C)c1ccc(CO)o1 < CC1(C)C[C@]12C=C[C@H](CO)O2 < CC(C)(C)C(=O)C=C=CCO
0.0, 28.1 ± 0.5, 30.0 ± 0.5

---

CC1(C)C=CC=CC1 < CC1(C)C=CCC=C1 < C=CCC=C=C(C)C < C#CC(C)(C)CC=C < C=CC1C=C1C(C)C
0.0, 0.5 ± 0.3, 34.8 ± 0.3, 37.4 ± 0.3, 51.6 ± 0.3

---

CP1CC(C)(S)OCS1 < CC(=S)OCSP(C)C < CP1CC(CS)OCS1 < CC(=S)CP(C)SCO < C/C(S)=C\P(C)SCO
0.0, 2.6 ± 0.7, 2.7 ± 0.6, 5.5 ± 0.7, 9.4 ± 0.6

---

Nc1ccc(B(O)O)o1 < N=C1CC=C(B(O)O)O1 < N=C1C=CC(B(O)O)O1 < NC(=O)C=C=CB(O)O < N=C=CCC(=O)B(O)O < NC=C=CC(=O)B(O)O
0.0, 6.9 ± 0.6, 9.4 ± 0.6, 10.2 ± 0.7, 30.4 ± 0.6, 36.7 ± 0.7